Lowest calculated barriers found (gas phase, no zero-point energy; products apart; closed-shell steps only)

**C/C(CS)=C(\C)C(C)C**
→ CC(C)[C@H](C)[C@]1(C)CS1: barrier 52.3 ± 0.6 kcal/mol, reaction energy -2.9 ± 0.6 kcal/mol
→ CC(C)[C@@]1(C)[C@@H](C)[C@H]1S: barrier 74.3 ± 0.7 kcal/mol, reaction energy 6.1 ± 0.6 kcal/mol

---

**C=NCC/C=C/C(F)C(C)C**
→ CC(C)[C@H](F)[C@@H]1C=CCNC1: barrier 55.6 ± 0.8 kcal/mol, reaction energy -17.2 ± 0.8 kcal/mol
→ C=NCCC=C=CC(C)C.F: barrier 71.7 ± 0.8 kcal/mol, reaction energy 25.1 ± 0.8 kcal/mol

---

**N#C[C@H]1CC[C@H](CC(=O)O)C1=O**
→ N#C[C@H]1CC[C@@H]2C=C(O)O[C@]12O: barrier 56.0 ± 0.9 kcal/mol, reaction energy 21.9 ± 0.8 kcal/mol
→ N#CC1=C(O)C(CC(=O)O)CC1: barrier 72.5 ± 0.9 kcal/mol, reaction energy 4.4 ± 0.8 kcal/mol
→ N#CC(=C=O)CCCCC(=O)O: barrier 80.2 ± 0.8 kcal/mol, reaction energy 22.6 ± 0.8 kcal/mol
→ N#C[C@H]1CC[C@H](C=C=O)C1=O.O: barrier 80.2 ± 0.8 kcal/mol, reaction energy 41.2 ± 0.8 kcal/mol
→ C[C@H]1CC[C@H](C#N)C1=O.O=C=O: barrier 80.3 ± 0.8 kcal/mol, reaction energy -3.3 ± 0.8 kcal/mol
→ N#C[C@H]1CC[C@]1(C=O)CC(=O)O: barrier 84.0 ± 0.8 kcal/mol, reaction energy 25.3 ± 0.8 kcal/mol
→ C=CC(CC(=O)O)/C(O)=C\C#N: barrier 88.1 ± 2.2 kcal/mol, reaction energy 22.7 ± 0.8 kcal/mol

---

**CS[C@H]1CC[C@@H](c2cccs2)C1=O**
→ C=S.OC1=CCCC1c1cccs1: barrier 47.4 ± 0.9 kcal/mol, reaction energy 39.0 ± 0.9 kcal/mol
→ C=C(SC)C(=O)C(C)c1cccs1: barrier 94.6 ± 2.2 kcal/mol, reaction energy 17.1 ± 0.9 kcal/mol